Addition, calculated (gas phase, electronic energies; relative to separate molecules; closed-shell steps only; ±4 kJ/mol)

(reaction energy, barrier; kJ/mol)
- O=C=C=NO.Oc1n[nH]s[nH]o1 → [O-]C(=C=[NH+]O)Oc1n[nH]s[nH]o1: -43, 76
- CC1=C(C=N)C1.O=c1ocns1 → CC1=C(/C=N/C2(O)OC=NS2)C1: 7, 162
- C=C=CC(O)=S.FCOC(F)Br → C=C(/C=C(/O)S)C(F)(Br)OCF: -91, 238
- NC1=CNOC1.O/C(F)=C\OP → N[C@]1([C@@H](OP)C(=O)F)CNOC1: -195, 75
- C=C1COC=N1.CCSCN → CCSCNC1(C)COC=N1: -91, 221
- C=C1CC1Cl.N/C(S)=N\O → C[C@]1(N(O)C(N)=S)C[C@@H]1Cl: -170, 80